Hydrogen transfer between molecules, calculated reaction energy and barrier (gas phase, no zero-point energy; relative to separate molecules; products in contact)

reaction energy, barrier in kJ/mol
- C#CC(=O)C=S.N/C(Br)=C(/O)Cl → C#C/C(O)=C\[S-].[NH2+]=C(Br)C(=O)Cl: -28 ± 4, -2 ± 4
- CC1(F)CP1O.SC=C=CCl → CC1(F)CP1[O-].[SH+]=C/C=C/Cl: 60 ± 9, 158 ± 9
- CC(Br)S(C)=O.[CH2-][S+](C)C → C=S([O-])C(C)Br.C[S+](C)C: 42 ± 3, 73 ± 3
- C=C=C(Br)SC.N#CNC=C=N → C=C/C(Br)=[S+]/C.N#C[N-]C=C=N: 40 ± 9, 117 ± 9
- CC(Br)S(C)=O.[CH2-][S+](C)C → C/C(Br)=S(\C)[O-].C[S+](C)C: 43 ± 3, 84 ± 3
- CC1(F)CP1O.SC=C=CCl → CC1(F)CP1[O-].[SH+]=C/C=C\Cl: 69 ± 9, 157 ± 9
- NCCN=O.O=[NH+][O-] → NCCN[O-].O=[N+]=O: 48 ± 2, 59 ± 2